Hydrogen shift, calculated reaction energy (gas phase, electronic energies; closed-shell steps only; from a machine-learned potential, ±0.6 kcal/mol)

(reaction energy; kcal/mol)
C=C1CNC(C)CC1=O>>C=C1C[NH2+]C(C)C=C1[O-]  +41.4
O=C1CCNCNS1>>[O-]C1=CC[NH2+]CNS1  +43.5
NC1CNN=C1[SiH2]CNS>>NC1=C([SiH2]CNS)[N-][NH2+]C1  +41.2
CN1O[C@H](C#N)C[C@@H]1F>>C[NH+]1O[C-](C#N)CC1F  +60.5
C=CC1=NSC(F)CO1>>C=C[C-]1NSC(F)C=[O+]1  +50.9
S=CC1CCNC1>>S=CC1[CH-]C[NH2+]C1  +63.6